Calculated reactions (gas phase, no zero-point energy; products apart, ions in contact)

CCC1=N[CH:1]([OH:2])[NH:3]/C1=C/NC>>CCC(=N/[CH:1]=[O:2])/C(=C\NC)[NH2:3]
broken C1–N3, O2–H4; formed N3–H4
activation energy 170 ± 3 kJ/mol, ΔE 30 ± 3 kJ/mol

CCC1=N[CH:1]([OH:2])[NH:3]/C1=C/NC>>CCC1=N[CH:1]=[N:3]/C1=C/NC.[OH2:2]
broken C1–O2, N3–H4; formed O2–H4
activation energy 179 ± 3 kJ/mol, ΔE -14 ± 3 kJ/mol

CCC1=NC(O)N/[C:1]1=C/[NH:2]C>>CCC1=N[C@@H](O)N[C@H:1]1/C=[N:2]/C
broken N2–H3; formed C1–H3
activation energy 239 ± 3 kJ/mol, ΔE -7 ± 3 kJ/mol

CCC1=N[CH:1]([OH:2])[NH:3]/C1=[CH:4]/NC>>CC/C(=N/[CH:1]=[O:2])C(=[NH:3])[CH2:4]NC
broken C1–N3, O2–H5; formed C4–H5
activation energy 273 ± 3 kJ/mol, ΔE 35 ± 3 kJ/mol

CCC1=NC(O)[NH:1]/[C:2]1=[CH:3]/NC>>CCC1=N[C@@H](O)[N:1]2[C@H:2]1[C@H:3]2NC
broken N1–H4; formed N1–C3, C2–H4
activation energy 316 ± 9 kJ/mol, ΔE 61 ± 3 kJ/mol

---

C[C:3](C)([N+:1]#CC=C=O)[CH3:2]>>C[C:3](C)=[CH2:2].O=C=CC#[NH+:1]
broken N1–C3, C2–H4; formed N1–H4
activation energy 114 ± 3 kJ/mol, ΔE 104 ± 3 kJ/mol

C[C:2](C)([N+]#[C:1]C=C=O)[CH3:3]>>C[C:2](C)=N/[C:1](=C\C#[O+])[CH3:3]
broken C2–C3; formed C1–C3
activation energy 293 ± 3 kJ/mol, ΔE -42 ± 3 kJ/mol

CC(C)([N+]#[C:2][CH:1]=C=O)[CH3:3]>>CC1(C)N=[C:2]([CH2:1]C#[O+])[CH2:3]1
broken C3–H4; formed C1–H4, C2–C3
activation energy 389 ± 3 kJ/mol, ΔE 98 ± 3 kJ/mol